Calculated barriers (gas phase, electronic energies; relative to separate molecules; closed-shell steps only; ±3 kJ/mol)

reaction, barrier (kJ/mol)
CC(=O)NCCl.CO -> COC(C)(O)NCCl | 165
CN=[N+]=[N-].N#CCC(N)=O -> Cn1nnnc1CC(N)=O | 100
CN=[N+]=[N-].N#CCC(N)=O -> Cn1nnc(CC(N)=O)n1 | 127
CN=[N+]=[N-].N#CCC(N)=O -> CN1N=NC(N)(CC#N)O1 | 189
CC(C)(C)CC(N)=O.CN=[N+]=[N-] -> CN1N=NOC1(N)CC(C)(C)C | 146
CC(C)(C)CC(N)=O.CN=[N+]=[N-] -> COC(=N)CC(C)(C)C.[N-]=[N+]=N | 291
CC(=O)NCl.COO -> CC(=O)[NH+]=O.CO.[Cl-] | 204